[R]C=NC with phosphaethene (addition): calculated barriers for 8 substituents R (gas phase, electronic energies; relative to separate molecules; lowest routes found; machine-learned potential)

R = methylsulfinyl: C/N=C/S(C)=O.C=P → C=NC(CP)S(C)=O

barrier, reaction energy (kcal/mol)
R = methylsulfinyl, 18.0 ± 0.6, -27.0 ± 0.6
R = H, 19.5 ± 0.3, -25.5 ± 0.3
R = difluoromethyl, 19.8 ± 0.6, -25.9 ± 0.6
R = dimethylphosphino, 20.4 ± 0.6, -24.4 ± 0.6
R = fluoromethyl, 20.4 ± 0.5, -25.2 ± 0.5
R = 4-pyridyl, 21.2 ± 0.8, -20.6 ± 0.8
R = fluoro, 23.3 ± 0.4, -22.7 ± 0.4
R = dimethylamino, 26.9 ± 0.6, -13.7 ± 0.6